Easiest calculated reactions found for Cc1ccc(C=O)cc1, by partner (electronic energies, gas phase; relative to separate molecules; machine-learned potential)

| partner | products | barrier (kcal/mol) | reaction energy (kcal/mol) |
|---|---|---|---|
| vinyl alcohol | Cc1ccc(C(O)CC=O)cc1 | 15.4 ± 0.5 | -20.7 ± 0.5 |
| hydrogen chloride | Cc1ccc(C(O)Cl)cc1 | 19.0 ± 0.7 | -6.1 ± 0.7 |
| hydroxyborane | CC1=CC/C(=C\OBO)C=C1 | 19.7 ± 0.8 | -24.1 ± 0.8 |
| furan | Cc1ccc([C@@H]2O[C@H]3C=C[C@@H]2O3)cc1 | 27.9 ± 0.6 | 6.6 ± 0.6 |
| silane | Cc1ccc(CO[SiH3])cc1 | 36.7 ± 0.7 | -36.9 ± 0.7 |
| pyrrole | CC1=C[C@@H]2C(C=O)=C[C@H]1[C@H]1C=CN[C@H]12 | 44.8 ± 1.0 | 19.0 ± 1.0 |